Isomers by computed energy, kJ/mol (gas phase, electronic energies; best shapes found; from a machine-learned potential)

| isomer | energy |
|---|---|
| C[C@H]1C(=S)C[C@H]1C=O | 0 |
| CC1C(=S)C/C1=C/O | 40 ± 2 |
| C[C@H]1C(C=[OH+])=C[C@H]1[S-] | 224 ± 9 |
| C[C@H]1C(C=[OH+])=C[C@@H]1[S-] | 224 ± 9 |
| C[C@@H]1[C@@]2(S)C[C@@]12[C]O | 299 ± 2 |

---

| isomer | energy |
|---|---|
| C1C[SiH2]SC1 | 0 |
| C=CC[SiH2]S | 61 ± 2 |
| S[SiH2]C1CC1 | 87 ± 2 |
| C[SiH2]C1CS1 | 114 ± 2 |
| C=CCS[SiH3] | 114 ± 2 |
| C[SiH2]/C=C/S | 121 ± 2 |
| SCC1C[SiH2]1 | 210 ± 2 |
| CC(=[SiH2])CS | 248 ± 2 |